Computed reactions, easiest found (gas phase, no zero-point energy; closed-shell steps only; from a machine-learned potential, ±0.6 kcal/mol)

Reactions of CC[C@]12CC[C@H]1[C@]2(C)N
1. CCC1(C(C)=N)CCC1; barrier 84 kcal/mol, ΔE -16 kcal/mol